Ring closure (ring of 5), calculated (electronic energies, gas phase; machine-learned potential)

(reaction energy; eV)
C=CCC([O-])C(C)(C)C → CC(C)(C)C1C[CH-]CO1: 1.04 ± 0.02
C=CC(=C)CC([O-])CC → [CH2-]/C=C1/COC(CC)C1: 0.32 ± 0.02
C=CCC([O-])C(=O)O → O=C(O)C1C[CH-]CO1: 1.02 ± 0.01
C=CCC([O-])[Si](C)(C)C → C[Si](C)(C)C1C[CH-]CO1: 1.03 ± 0.03
C=C(CC([O-])C(=O)OC)OC → COC(=O)C1C[C-](OC)CO1: 1.09 ± 0.02
C=CCC(N)[O-] → NC1C[CH-]CO1: 1.06 ± 0.02
C=CC(=C)CC([O-])C#CC → [CH2-]/C=C1/COC(C#CC)C1: 0.36 ± 0.02
C=CNC(=C=CS)/C=C/C → C/C=C/C1=[NH+][CH-]C/C1=C/S: -0.24 ± 0.03
C=CCC([O-])C1CC1 → [CH-]1COC(C2CC2)C1: 1.11 ± 0.01
C=C([SiH3])CC([O-])COC → COCC1C[C-]([SiH3])CO1: 0.30 ± 0.03